Calculated reactions, lowest barriers found (gas phase, electronic energies; reactants and products apart; closed-shell steps only)

Reactions of CC(C)CS.[SiH4]

| product | reaction energy (kcal/mol) | barrier (kcal/mol) |
|---|---|---|
| CC(C)CS[SiH3].[H][H] | -9 ± 1 | 50 ± 1 |
| CC(C[SiH3])CS.[H][H] | +7 ± 1 | 80 ± 1 |
| CC(C)([SiH3])CS.[H][H] | +8 ± 1 | 80 ± 1 |


Reactions of CN(C=S)SS.O=c1[nH]scc1Cl

| product | reaction energy (kcal/mol) | barrier (kcal/mol) |
|---|---|---|
| CN(C=S)SSC1(Cl)CSNC1=O | -14 ± 1 | 41 ± 1 |


Reactions of SCc1cccs1

| product | reaction energy (kcal/mol) | barrier (kcal/mol) |
|---|---|---|
| C1=CSC2(C1)CS2 | +18 ± 1 | 57 ± 1 |
| C1=CC2(CS2)SC1 | +17 ± 1 | 61 ± 1 |
| C=S.c1ccsc1 | +28 ± 1 | 61 ± 2 |
| C1=C2CS[S+]2[CH-]C1 | +48 ± 1 | 78 ± 1 |
| S/C=C1\C=CCS1 | +15 ± 1 | 92 ± 1 |
| S/C=C1/C=CCS1 | +12 ± 1 | 94 ± 1 |
| SC=C=C/C=C\S | +48 ± 1 | 95 ± 1 |


Reactions of C=COC(=S)C/C=C/C

| product | reaction energy (kcal/mol) | barrier (kcal/mol) |
|---|---|---|
| CC1C=CC(=S)OCC1 | -15 ± 1 | 51 ± 1 |
| C[C@@H]1C=CC(=S)O[C@@H]1C | -25 ± 1 | 57 ± 1 |
| C#C.C/C=C/CC(=O)S | +26 ± 1 | 58 ± 1 |
| C/C=C/C=C=S.CC=O | +16 ± 1 | 59 ± 1 |
| C=COC1=CCC(C)S1 | -5 ± 1 | 62 ± 1 |


Reactions of COO.O=CCS

| product | reaction energy (kcal/mol) | barrier (kcal/mol) |
|---|---|---|
| COOC(O)CS | -18 ± 1 | 31 ± 1 |
| COOC=O.CS | -10 ± 1 | 64 ± 1 |


Reactions of CO[C@@]12CN[C@@H](C1)N2

| product | reaction energy (kcal/mol) | barrier (kcal/mol) |
|---|---|---|
| C=C(CNC=N)OC | -14 ± 1 | 50 ± 2 |
| COC1(CN)CC=N1 | 0 ± 1 | 60 ± 1 |
| COC1=CC(N)NC1 | -17 ± 1 | 74 ± 1 |
| CNC1CC(=O)CN1 | -30 ± 1 | 76 ± 1 |
| CO[C@@]12[CH-][C@@H](N1)[NH2+]C2 | +70 ± 1 | 79 ± 1 |
| COC1(C)CN=CN1 | -30 ± 1 | 92 ± 1 |